Calculated reactions, lowest barriers found (gas phase, no zero-point energy; products apart; closed-shell steps only)

Start: CC(CCCF)PCO
* C=PC(C)CCCF.O, reaction energy 8.9 ± 0.6 kcal/mol, barrier 55.6 ± 0.6 kcal/mol
* C=CCC(C)PCO.F, reaction energy 14.3 ± 0.6 kcal/mol, barrier 64.5 ± 0.6 kcal/mol
* C=[PH](O)C(C)CCCF, reaction energy -1.0 ± 0.6 kcal/mol, barrier 66.0 ± 0.7 kcal/mol
* C=O.CC(P)CCCF, reaction energy 19.7 ± 0.6 kcal/mol, barrier 81.0 ± 0.6 kcal/mol
* C.C=O.FCCCC=P, reaction energy 39.1 ± 0.6 kcal/mol, barrier 85.7 ± 0.6 kcal/mol
* C.OC/P=C\CCCF, reaction energy 21.3 ± 0.6 kcal/mol, barrier 91.2 ± 2.1 kcal/mol
* C.OC/P=C/CCCF, reaction energy 19.7 ± 0.6 kcal/mol, barrier 91.9 ± 2.1 kcal/mol
* C=CC(C)PCO.CF, reaction energy 26.4 ± 0.6 kcal/mol, barrier 94.6 ± 0.7 kcal/mol